Calculated reactions (electronic energies, gas phase; relative to separate molecules; from a machine-learned potential, ±3 kJ/mol)

COC1[BH:1][N:2]1C.NCOC[SiH3:3]>>COC1[BH2-:1][N+:2]1(C)[SiH2:3]COCN
broken Si3-H4; formed B1-H4, N2-Si3
activation energy 55 kJ/mol